Easiest reactions found, calculated (electronic energies, gas phase; products apart; closed-shell steps only; machine-learned potential)

Reactant: CC1CCC/C1=C/C=S
Product: CC1=C(/C=C\S)CCC1
Reaction energy: 0.00 ± 0.03 eV
Barrier: 1.02 ± 0.03 eV

Reactant: CC1CCC/C1=C/C=S
Product: S/C=C\[C@@]12CCC[C@@H]1C2
Reaction energy: 0.48 ± 0.03 eV
Barrier: 2.48 ± 0.03 eV

Reactant: CC1CCC/C1=C/C=S
Product: C[C@@H]1C[C@@H]2C[C@@]21/C=C\S
Reaction energy: 1.41 ± 0.03 eV
Barrier: 2.63 ± 0.03 eV

Reactant: CC1CCC/C1=C/C=S
Product: C[C@@H]1CC[C@H]2[C@@H](C=S)[C@H]21
Reaction energy: 0.50 ± 0.03 eV
Barrier: 2.82 ± 0.09 eV

Reactant: CC1CCC/C1=C/C=S
Product: C[C@@H]1CCC[C@H]1C1=CS1
Reaction energy: 1.40 ± 0.03 eV
Barrier: 2.90 ± 0.03 eV

Reactant: C[C@@]1(O)C[C@@H]1C1CC1
Product: C=C(C(C)O)C1CC1
Reaction energy: -0.33 ± 0.01 eV
Barrier: 2.82 ± 0.02 eV

Reactant: C[C@@]1(O)C[C@@H]1C1CC1
Product: CC(=O)C(C)C1CC1
Reaction energy: -0.98 ± 0.01 eV
Barrier: 2.92 ± 0.02 eV

Reactant: C[C@@]1(O)C[C@@H]1C1CC1
Product: C=C1CC1C1CC1.O
Reaction energy: 1.04 ± 0.01 eV
Barrier: 3.37 ± 0.01 eV

Reactant: C[C@@]1(O)C[C@@H]1C1CC1
Product: C.O=C1CC1C1CC1
Reaction energy: 1.05 ± 0.01 eV
Barrier: 4.22 ± 0.01 eV

Reactant: NCC1=NCCN1
Product: C1CNC2(CN2)N1
Reaction energy: 1.21 ± 0.02 eV
Barrier: 2.38 ± 0.02 eV

Reactant: NCC1=NCCN1
Product: NCC1=NCC=N1.[H][H]
Reaction energy: 1.28 ± 0.02 eV
Barrier: 3.16 ± 0.02 eV

Reactant: NCC1=NCCN1
Product: NCC/N=C1/CN1
Reaction energy: 1.91 ± 0.02 eV
Barrier: 3.17 ± 0.02 eV

Reactant: NCC1=NCCN1
Product: NC=C1NCCN1
Reaction energy: 0.61 ± 0.02 eV
Barrier: 3.19 ± 0.02 eV

Reactant: NCC1=NCCN1
Product: C/C=N\C(=N)CN
Reaction energy: 0.50 ± 0.02 eV
Barrier: 3.64 ± 0.02 eV

Reactant: NCC1=NCCN1
Product: N/C=C1/[N-]CC[NH2+]1
Reaction energy: 2.18 ± 0.02 eV
Barrier: 3.67 ± 0.02 eV

Reactant: C[C@@H](S)[C@H]1CCN=C1CON
Product: C[C@@H](S)[C@H]1CCN=C1C=O.N
Reaction energy: -1.46 ± 0.03 eV
Barrier: 2.58 ± 0.09 eV

Reactant: C[C@@H](S)[C@H]1CCN=C1CON
Product: C=CC1CCN=C1CON.S
Reaction energy: 0.98 ± 0.03 eV
Barrier: 3.04 ± 0.03 eV

Reactant: C[C@@H](S)[C@H]1CCN=C1CON
Product: CC=S.NOCC1=NCCC1
Reaction energy: 0.94 ± 0.03 eV
Barrier: 3.44 ± 0.03 eV

Reactant: C[C@@H](S)[C@H]1CCN=C1CON
Product: C.NOCC1=NCCC1C=S
Reaction energy: 0.83 ± 0.03 eV
Barrier: 3.83 ± 0.09 eV

Reactant: C[C@@H](S)[C@H]1CCN=C1CON
Product: C=N[C@@H](CON)C(=C)[C@@H](C)S
Reaction energy: 1.08 ± 0.03 eV
Barrier: 4.12 ± 0.03 eV

Reactant: CCC(CC=N)OCBr
Product: Br.C/C=C/CC=N.C=O
Reaction energy: 1.43 ± 0.03 eV
Barrier: 2.40 ± 0.03 eV

Reactant: CCC(CC=N)OCBr
Product: CC[C@@H]1C[CH-][NH2+][C@H](Br)O1
Reaction energy: 2.12 ± 0.03 eV
Barrier: 2.89 ± 0.09 eV

Reactant: CCC(CC=N)OCBr
Product: C=C(CC)OCBr.C=N
Reaction energy: 1.08 ± 0.03 eV
Barrier: 3.43 ± 0.09 eV

Reactant: CCC(CC=N)OCBr
Product: CBr.CCC(=O)CC=N
Reaction energy: 0.04 ± 0.03 eV
Barrier: 3.81 ± 0.03 eV

Reactant: CCC(CC=N)OCBr
Product: CCCCC=N.O=CBr
Reaction energy: 0.18 ± 0.03 eV
Barrier: 3.94 ± 0.09 eV

Reactant: CCC(CC=N)OCBr
Product: C#N.CCC(C)OCBr
Reaction energy: 0.29 ± 0.03 eV
Barrier: 4.39 ± 0.03 eV

Reactant: C#CCC(C=C)(CC)NC
Product: C=C=CC/C=C(\CC)NC
Reaction energy: -0.27 ± 0.03 eV
Barrier: 1.53 ± 0.03 eV

Reactant: C#CCC(C=C)(CC)NC
Product: C=CC1(NC)CCC(=C)C1
Reaction energy: -1.24 ± 0.03 eV
Barrier: 3.68 ± 0.03 eV

Reactant: C#CCC(C=C)(CC)NC
Product: C#CC/C(CC)=N/C.C=C
Reaction energy: 0.79 ± 0.03 eV
Barrier: 4.50 ± 0.03 eV

Reactant: O/C=C\C1(CO)CC1
Product: O=CCC1(CO)CC1
Reaction energy: -0.23 ± 0.01 eV
Barrier: 1.69 ± 0.01 eV

Reactant: O/C=C\C1(CO)CC1
Product: CC/C(=C/C=O)CO
Reaction energy: -0.60 ± 0.01 eV
Barrier: 1.86 ± 0.01 eV

Reactant: O/C=C\C1(CO)CC1
Product: C=O.OCC=C1CC1
Reaction energy: 1.67 ± 0.01 eV
Barrier: 2.72 ± 0.01 eV

Reactant: O/C=C\C1(CO)CC1
Product: OCC1=CC(O)CC1
Reaction energy: -0.77 ± 0.01 eV
Barrier: 2.82 ± 0.09 eV

Reactant: O/C=C\C1(CO)CC1
Product: OC1CC2(CC2)CO1
Reaction energy: -0.41 ± 0.01 eV
Barrier: 3.24 ± 0.01 eV

Reactant: O/C=C\C1(CO)CC1
Product: OCC1OCC12CC2
Reaction energy: 0.72 ± 0.01 eV
Barrier: 3.71 ± 0.01 eV

Reactant: C[C@@H]1CO[C@@H]2C=CB1S2
Product: C[C@@H]1COC=C[C@H]2SB12
Reaction energy: -0.33 ± 0.03 eV
Barrier: 0.88 ± 0.03 eV

Reactant: C[C@@H]1CO[C@@H]2C=CB1S2
Product: C[C@@]12BS[C@@H](C=C1)OC2
Reaction energy: -0.95 ± 0.03 eV
Barrier: 2.12 ± 0.03 eV